Calculated reactions, lowest barriers found (electronic energies, gas phase; relative to separate molecules)

reaction, reaction energy, barrier (kcal/mol)
C#CCC/C(O)=[O+]\COC(F)(F)F -> OC1=[O+]/C(=C\COC(F)(F)F)CC1 | -32.4 ± 0.9 | 25.6 ± 0.9
C[C@@H]1S[C@@]2(C)O[C@@H]12 -> CC1=[S+][C@@H](C)[C@@H]1[O-] | 33.2 ± 0.5 | 33.6 ± 0.5
C[C@@H]1S[C@@]2(C)O[C@@H]12 -> CC(=O)[C@H]1S[C@H]1C | -24.6 ± 0.5 | 39.4 ± 0.5
C[C@@H]1S[C@@]2(C)O[C@@H]12 -> C/C=C/OC(C)=S | -15.8 ± 0.5 | 47.0 ± 2.1
C=C(C)OC#N.NSC=O -> C=C(CC(O)SN)OC#N | -4.1 ± 0.7 | 37.1 ± 0.7
C=C(C)OC#N.NSC=O -> CC(C)(NSC=O)OC#N | -25.0 ± 0.7 | 54.7 ± 0.7
C=C(C)OC#N.NSC=O -> CC(=O)CC(OC#N)SN | -17.8 ± 0.7 | 59.9 ± 0.7